Calculated reaction energies (gas phase, no zero-point energy; products apart; ±0.7 kcal/mol)

Start: C[C@H](Br)[C@@H](N)C(C)(C)CO

| product | reaction energy (kcal/mol) | kind |
|---|---|---|
| Br.C=CC(N)C(C)(C)CO | 24.8 | loss of hydrogen bromide |
| Br.C/C=C(/N)C(C)(C)CO | 21.9 | loss of hydrogen bromide |
| C[C-](Br)C([NH3+])C(C)(C)CO | 68.1 | [1,3] hydrogen shift |
| C=O.CC(C)[C@H](N)[C@H](C)Br | 20.2 | loss of formaldehyde |
| CC(Br)C=N.CC(C)CO | 21.0 |  |

---

Start: C/C=C(S)/N=C/N

| product | reaction energy (kcal/mol) | kind |
|---|---|---|
| C/C=C(\[S-])NC=[NH2+] | 6.1 | [1,3] hydrogen shift |